Calculated barriers (electronic energies, gas phase; closed-shell steps only; from a machine-learned potential, ±0.7 kcal/mol)

reactant: C=N[C:1]1=C(OC[BH:2]C)[CH2:3]1
product: C=[N+]=[C:1]=C1OC[BH-:2](C)[CH2:3]1
bonds: broken C1–C3; formed B2–C3
barrier: 14.3 kcal/mol

reactant: CBCOC1=C(N=[CH2:1])[CH2:2]1
product: CBCOC1=[CH:2]C/1=N\[CH3:1]
bonds: broken C2–H3; formed C1–H3
barrier: 55.4 kcal/mol

reactant: O=c1cc(Cc2ccccc2)[nH:1]c(=O)[nH:2]1
product: O=C1C=C(Cc2ccccc2)[N:1]=C([O-])[NH2+:2]1
bonds: broken N1–H3; formed N2–H3
barrier: 85.1 kcal/mol

reactant: CC(=O)NCC(=[O:1])[NH:2][CH2:3][OH:4]
product: CC(=O)NCC([OH:1])=[NH:2].[CH2:3]=[O:4]
bonds: broken N2–C3, O4–H5; formed O1–H5
barrier: 33.2 kcal/mol

reactant: CC(=O)NCC(=O)[NH:1][CH2:2][OH:3]
product: CC(=O)NCC(=O)[N:1]=[CH2:2].[OH2:3]
bonds: broken N1–H4, C2–O3; formed O3–H4
barrier: 58.1 kcal/mol

reactant: CC(=O)NCC(=O)[NH:1][CH2:2][OH:3]
product: CC(=O)NCC(=O)[NH2:1].[CH2:2]=[O:3]
bonds: broken N1–C2, O3–H4; formed N1–H4
barrier: 62.5 kcal/mol

reactant: CC(=O)NC[C:1](NC[OH:3])=[O:2]
product: CC(=O)NC[C:1]1([OH:2])NC[O:3]1
bonds: broken O3–H4; formed C1–O3, O2–H4
barrier: 64.8 kcal/mol

reactant: CC(C)(C)c1c[c:1](=O)[nH:4][c:3](=O)[nH:2]1
product: CC(C)(C)C(C=[C:1]=O)=[NH:2].O=[C:3]=[NH:4]
bonds: broken C1–N4, N2–C3
barrier: 69.8 kcal/mol

reactant: CC(C)(C)c1[nH]c(=O)[nH:2]c(=O)[cH:1]1
product: CC(C)(C)C1=[NH+]C([O-])=[N:2]C(=O)[CH2:1]1
bonds: broken N2–H3; formed C1–H3
barrier: 85.3 kcal/mol

reactant: CC(C)(C)c1cc(=[O:1])[nH:4][c:3](=O)[nH:2]1
product: CC(C)(C)/C(=C/C([OH:1])=[NH:4])[N:2]=[C:3]=O
bonds: broken N2–H5, C3–N4; formed O1–H5
barrier: 100.3 kcal/mol